Loss of isocyanic acid: 5 computed examples (gas phase, no zero-point energy; products apart, ions in contact; closed-shell steps only)

barrier, reaction energy in kJ/mol
- CC1C=CN1N=C=O → CC1=CC=N1.N=C=O: 214 ± 9, 54 ± 2
- N#[N+]CC(N)=O → C[N+]#N.N=C=O: 170 ± 2, 25 ± 2
- NC(=O)[C@H]1C[C@@H]2CCC[C@H]1C2 → C1C[C@H]2CC[C@@H](C1)C2.N=C=O: 368 ± 3, 76 ± 3
- NC(=O)C(N)(O)C1=CC1 → N=C=O.NC(O)C1=CC1: 404 ± 3, 91 ± 3
- C=C(O)C(=C)C(N)=O → C=CC(=C)O.N=C=O: 339 ± 2, 72 ± 2